Lowest calculated barriers found (electronic energies, gas phase; reactants and products apart)

C/N=C/CN=O.C=C(O)NNC

| product | barrier (kcal/mol) | reaction energy (kcal/mol) | kind |
|---|---|---|---|
| C/N=C/CNOCC(=O)NNC | 19.3 ± 0.8 | -41.4 ± 0.8 | addition |
| C/N=C/C=N/OCC(O)NNC | 35.3 ± 2.2 | -30.1 ± 0.8 | addition |

C#CSC(C)(F)NC

| product | barrier (kcal/mol) | reaction energy (kcal/mol) | kind |
|---|---|---|---|
| C/N=C(\C)F.C=C=S | 22.4 ± 0.6 | +1.0 ± 0.6 |  |
| C#CS/C(C)=N/C.F | 41.4 ± 0.6 | +12.5 ± 0.6 | loss of hydrogen fluoride |

CN1C=CCC1.ONC(O)Cl

| product | barrier (kcal/mol) | reaction energy (kcal/mol) | kind |
|---|---|---|---|
| CN1CCCC1Cl.O=CNO | 12.5 ± 0.8 | -21.9 ± 0.8 |  |
| CN1CC[C@@H](ON[C@H](O)Cl)C1 | 49.9 ± 0.8 | -14.6 ± 0.8 | addition |